Isomers by computed energy, kcal/mol (gas phase, electronic energies; best shapes found; ±0.6 kcal/mol)

CS(=O)(=O)COC(=N)CCN < CS(=O)([O-])=COC(=[NH2+])CCN < CS1(=O)(O)COC(CCN)=N1 < C=S1(=O)COC(N)(CCN)O1
0.0, 36.5, 40.1, 44.7

---

C=N/C(C)=C\C#CC=O < C=N/C(C)=C\C1=CC1=O < CC1CC#CC(=O)C=N1 < C=NC(C)C=C=C=C=O < C[C@@H]1[C@H]2C(=C=C=O)CN12
0.0, 3.6, 8.9, 10.3, 19.0

---

CCC(=O)SC < CCCC(O)=S < CSC1(O)CC1
0.0, 3.9, 29.6

---

CC1NCOCC1=O ≈ CC1=NCOC1CO < C=NC(C)C(=O)CO < C=N[C@@H](C)[C@H](O)C=O < C=[NH+]C(C)/C([O-])=C\O
0.0, 0.0, 7.6, 10.2, 56.9